Isomers by computed energy, kcal/mol (gas phase, no zero-point energy; best shapes found; ±0.8 kcal/mol)

isomer,energy
C=C1CC(=O)SC1OC(F)(F)F,0.0
FC(F)(F)OCSc1ccco1,12.3
C#CCC(=O)SCOC(F)(F)F,35.0
C#C/C=C(\O)SCOC(F)(F)F,45.8
C#C/C=C(/O)SCOC(F)(F)F,49.5
FC(F)(F)OCSC1C=C=CO1,84.9